Computed reactions, easiest found (gas phase, no zero-point energy; products apart; from a machine-learned potential)

Start: C=CN(NS)C(=S)OCO

| product | barrier (kcal/mol) | reaction energy (kcal/mol) |
|---|---|---|
| C=CN(NS)C(=O)S.C=O | 24.2 ± 0.7 | 12.5 ± 0.7 |
| C/C=N\C(=S)OCO.N=S | 45.2 ± 0.7 | 19.0 ± 2.1 |
| C=C[NH+](N[S-])C(=S)OCO | 52.5 ± 0.7 | 47.0 ± 0.7 |
| C=CN(NS)C(O)=S.C=O | 56.2 ± 0.7 | 13.8 ± 0.7 |
| C=CNC(=S)OCO.N=S | 56.5 ± 0.7 | 12.5 ± 2.1 |